Loss of propene, calculated (gas phase, no zero-point energy; products apart; closed-shell steps only; ±0.6 kcal/mol)

(barrier, reaction energy; kcal/mol)
C=C/C(F)=C/SCCC → C=CC.C=CC(F)C=S: 55.6, 29.8
CC(C)OC(Br)CO → C=CC.OCC(O)Br: 63.2, 18.7
CC(C)OC(C)C1=CC1 → C=CC.CC(O)C1=CC1: 69.4, 18.8
CC(C)ONCCO → C=CC.OCCNO: 74.1, 20.9
C=CC/C(=C/N)CC → C=CC.CCC#CN: 75.5, 39.1
CC(C)C(C)([SiH3])NN → C=CC.C[C-]([SiH3])[NH2+]N: 80.7, 73.2